Computed reactions, easiest found (gas phase, electronic energies; reactants and products apart; from a machine-learned potential, ±0.9 kcal/mol)

reaction, barrier, reaction energy (kcal/mol)
Cl.O=C1C=C(OC(F)(F)F)C(=O)N1 -> O=C1NC(O)(Cl)C=C1OC(F)(F)F | 23 | 5
Cl.O=C1C=C(OC(F)(F)F)C(=O)N1 -> O=C1C=C(OC(F)(F)F)C(O)(Cl)N1 | 28 | 3
Cl.O=C1C=C(OC(F)(F)F)C(=O)N1 -> O=C1C=C(OC(F)(F)F)C([O-])(Cl)[NH2+]1 | 31 | 28
Cl.O=C1C=C(OC(F)(F)F)C(=O)N1 -> O=C1CC(Cl)(OC(F)(F)F)C(=O)N1 | 43 | -13
Cl.O=C1C=C(OC(F)(F)F)C(=O)N1 -> O=C1NC(=O)[C@@H](OC(F)(F)F)[C@@H]1Cl | 57 | -12
C#CSP(C#C)C(O)Cl -> OC(Cl)P=C=CC=C=S | 19 | -10
C#CSP(C#C)C(O)Cl -> C#CSP=C=C.O=CCl | 38 | 7